Computed reactions, easiest found (electronic energies, gas phase; reactants and products apart; closed-shell steps only)

**C#CC(CN=O)N(O)F**
  C=C=CCN=O.O=NF   Ea = 27.8 ± 0.7 kcal/mol, ΔE = -8.7 ± 0.6 kcal/mol
  C#C/C(CN=O)=N\O.F   Ea = 37.3 ± 0.6 kcal/mol, ΔE = -36.8 ± 0.6 kcal/mol
  C#CC(CN=O)N=O.F   Ea = 38.2 ± 0.7 kcal/mol, ΔE = -18.1 ± 0.6 kcal/mol
  O=NCC1/C(=C/F)N1O   Ea = 52.5 ± 0.7 kcal/mol, ΔE = -25.4 ± 0.6 kcal/mol
**C=C1CC(O)=C(C)N1**
  CC1=C(O)CC2CN12   Ea = 69.7 ± 2.1 kcal/mol, ΔE = 14.3 ± 0.6 kcal/mol
  C[C@@]12CC(=O)[C@]1(C)N2   Ea = 75.9 ± 0.6 kcal/mol, ΔE = 13.5 ± 0.6 kcal/mol
  C=C1N[C@@]2(C)C[C@@]12O   Ea = 76.0 ± 0.6 kcal/mol, ΔE = 33.3 ± 0.6 kcal/mol
  C=C1CC(O)=C([CH2-])[NH2+]1   Ea = 78.1 ± 0.6 kcal/mol, ΔE = 65.6 ± 0.6 kcal/mol
  C=C(C)NC(C)=C=O   Ea = 87.4 ± 0.6 kcal/mol, ΔE = 15.9 ± 0.6 kcal/mol
**CC(=O)CCOC(C)=O.CS**
  CSC(C)(O)OCCC(C)=O   Ea = 40.2 ± 0.8 kcal/mol, ΔE = 4.3 ± 0.8 kcal/mol
  CC(=O)CCOC(C)(O)CS   Ea = 82.4 ± 0.8 kcal/mol, ΔE = 2.3 ± 0.8 kcal/mol
  CSOC(C)CCOC(C)=O   Ea = 89.5 ± 0.8 kcal/mol, ΔE = 6.6 ± 0.8 kcal/mol
**C=Cc1ccc(C=O)o1**
  O=CC1=CC2CC=C2O1   Ea = 63.6 ± 0.4 kcal/mol, ΔE = 48.1 ± 0.4 kcal/mol
  C=CC(=O)/C=C\C=C=O   Ea = 82.9 ± 0.4 kcal/mol, ΔE = 15.3 ± 0.4 kcal/mol
  O=CC(=O)C1C=C=CC1   Ea = 103.9 ± 0.4 kcal/mol, ΔE = 72.1 ± 2.0 kcal/mol